Lowest calculated barriers found (gas phase, no zero-point energy; products apart)

From CO/C=C(/CCl)SN

| product | barrier (kcal/mol) | reaction energy (kcal/mol) | kind |
|---|---|---|---|
| C=C(SN)C(Cl)OC | 39.4 ± 0.6 | -0.9 ± 0.6 | [1,3] shift of a group |
| COC(N)C(=S)CCl | 59.5 ± 2.1 | -8.4 ± 0.6 | [1,3] shift of a group |
| CO/C=C(/CCl)[NH2+][S-] | 68.4 ± 0.7 | 17.0 ± 0.6 | [1,2] shift of a group |

From CC1(Cl)[C@@H](Cl)[C@@H]1Cl

| product | barrier (kcal/mol) | reaction energy (kcal/mol) | kind |
|---|---|---|---|
| C/C(=C/Cl)C(Cl)Cl | 48.8 ± 2.1 | -9.6 ± 0.5 |  |
| C=C(Cl)C(Cl)CCl | 63.5 ± 0.5 | -9.4 ± 0.5 |  |
| C=C1[C@@H](Cl)[C@@H]1Cl.Cl | 73.2 ± 0.5 | 29.0 ± 0.5 | loss of hydrogen chloride |
| CC1=C(Cl)C1Cl.Cl | 78.2 ± 0.5 | 31.9 ± 0.5 | loss of hydrogen chloride |
| CC1(Cl)C=C1Cl.Cl | 79.7 ± 0.5 | 35.0 ± 0.5 | loss of hydrogen chloride |